Computed barriers for different R in [R]C(C)=C=O with 1,3-butadiene ([2+2] cycloaddition) (gas phase, electronic energies; relative to separate molecules; lowest routes found)

R = silyl: C=CC=C.CC([SiH3])=C=O → C=C[C@H]1CC(=O)[C@]1(C)[SiH3]

| R | barrier (eV) | reaction energy (eV) |
|---|---|---|
| trifluoromethyl | 0.83 ± 0.04 | -1.13 ± 0.04 |
| allyl | 0.88 ± 0.02 | -1.14 ± 0.02 |
| silyl | 1.09 ± 0.03 | -0.78 ± 0.03 |
| chloro | 1.12 ± 0.09 | -1.39 ± 0.03 |
| amino | 1.22 ± 0.09 | -1.37 ± 0.03 |
| bromo | 1.22 ± 0.09 | -1.34 ± 0.03 |